Easiest reactions found, calculated (gas phase, no zero-point energy; products apart; closed-shell steps only; from a machine-learned potential)

From NC/C=N\C(=C=O)SC(N)F

| product | barrier (kJ/mol) | reaction energy (kJ/mol) |
|---|---|---|
| NC(F)SC1=C([O-])[NH2+]CC=N1 | 32 ± 3 | -12 ± 3 |

---

From C=C1C(N)=NC=CC1S

| product | barrier (kJ/mol) | reaction energy (kJ/mol) |
|---|---|---|
| C=C1C=CC=NC1(N)S | 120 ± 3 | 41 ± 3 |
| C=C1[C@H]2CC=N[C@]1(N)S2 | 163 ± 3 | 57 ± 3 |
| C=C1C(=N)NC=CC1S | 195 ± 3 | 5 ± 3 |
| C=C1[C@@H](N)N=C[C@@H]2S[C@H]12 | 211 ± 3 | 46 ± 3 |
| C=C1C(S)=CC=NC1N | 223 ± 3 | 35 ± 3 |
| C=C1C(N)=NC[C@H]2S[C@@H]12 | 232 ± 3 | -4 ± 3 |
| C=C=C(N)/N=C\C=C\S | 251 ± 3 | 187 ± 3 |
| C=C1C(=N)N=CCC1S | 311 ± 3 | 26 ± 3 |

---

From C#CC(=S)SCN

| product | barrier (kJ/mol) | reaction energy (kJ/mol) |
|---|---|---|
| C#CC(=S)S.C=N | 176 ± 2 | 102 ± 2 |
| C=C=C=S.NC=S | 183 ± 2 | 47 ± 2 |
| NCSC1=C=CS1 | 242 ± 2 | 235 ± 2 |
| C=C=C1SCNS1 | 262 ± 2 | -17 ± 2 |

---

From CC1=C(S)NC(O)CC1

| product | barrier (kJ/mol) | reaction energy (kJ/mol) |
|---|---|---|
| CC1=C([S-])[NH2+]C(O)CC1 | 153 ± 3 | 78 ± 3 |
| CC(CCC=O)C(=N)S | 168 ± 3 | 25 ± 3 |
| C/C(CCC=O)=C(/N)S | 184 ± 3 | 44 ± 3 |
| CC1=C(S)N=CCC1.O | 245 ± 3 | 56 ± 3 |
| CC1=C([SH2+])[N-]C(O)CC1 | 294 ± 3 | 274 ± 3 |

---

From CCCC(C)=C=CON

| product | barrier (kJ/mol) | reaction energy (kJ/mol) |
|---|---|---|
| C#CC(C)CCC.N=O | 212 ± 3 | 107 ± 9 |
| C#CC(=C)CCC.NO | 301 ± 3 | 65 ± 3 |

---

From FC1ONCOC1=C=C=S

| product | barrier (kJ/mol) | reaction energy (kJ/mol) |
|---|---|---|
| C=[NH+]OC(F)C(=O)C#C[S-] | 127 ± 3 | 86 ± 3 |
| O=C1C(=C=S)CNOC1F | 158 ± 3 | -106 ± 3 |
| O=[NH+]CO/C(C#C[S-])=C/F | 172 ± 9 | 166 ± 9 |
| FC1=C(C#CS)OCNO1 | 259 ± 3 | 40 ± 3 |
| N=COC(=C=C=S)C(O)F | 293 ± 9 | -154 ± 3 |
| N[C@H]1OC(=C=C=S)[C@@H](F)O1 | 303 ± 4 | -197 ± 3 |

---

From C=C1CSC(C(=O)S)C1

| product | barrier (kJ/mol) | reaction energy (kJ/mol) |
|---|---|---|
| C=C1CSC(C(O)=S)C1 | 138 ± 3 | 15 ± 3 |
| C[C@]12CS[C@H](C1)C(=S)O2 | 236 ± 9 | -31 ± 3 |
| C=C1CS/C(=C(/O)S)C1 | 288 ± 3 | 66 ± 3 |
| C=C(C)CC(=S)C(=O)S | 292 ± 9 | 60 ± 3 |
| C=C1CCSC1.O=C=S | 296 ± 3 | -23 ± 3 |